Calculated reactions, lowest barriers found (gas phase, no zero-point energy; reactants and products apart; closed-shell steps only; from a machine-learned potential)

product, reaction energy, barrier (kJ/mol)

**C=C1CCCN1CSC**
C=C1CCCN1C.C=S	+111 ± 3	248 ± 3
CCC1=[N+](C[S-])CCC1	+42 ± 3	286 ± 3
CSC[N+]1=C(C)CC[CH-]1	+137 ± 3	336 ± 3
CSCN1C[C@H]2C[C@]21C	+150 ± 3	410 ± 9

* * *

**NN[C@]1(C=C=O)NC[C@@H]1N**
NCC(N)/C(C=C=O)=N/N	-88 ± 3	186 ± 3
N=CC(N)/C(=C\C=O)NN	-99 ± 3	203 ± 3
N[C@H]1CN[C@]12CC(=O)NN2	-138 ± 3	218 ± 3
C=CN.N=C(C=C=O)NN	-15 ± 3	224 ± 9

* * *

**CC1N=C(N)NCO1**
C/C=N/C(=N)N.C=O	+132 ± 2	160 ± 3
CC1NC(=N)NCO1	+30 ± 2	209 ± 2
C/C=N\C(=N)N.C=O	+142 ± 2	222 ± 2
CC1N=C([NH3+])[N-]CO1	+158 ± 2	227 ± 2
CC1N=C([NH-])[NH2+]CO1	+167 ± 2	235 ± 2
C=N/C(N)=N\C(C)O	+78 ± 2	257 ± 3
C.NC1=NCOC=N1	+58 ± 2	317 ± 2
CC1NC(N)=NCO1	-2 ± 2	354 ± 3

* * *

**C[C@]1(CC=N)C[C@@H]1N=N**
C=C(CC=N)C/C=N\N	-42 ± 3	128 ± 3
C/C(=C\C=N/N)CC=N	-55 ± 3	177 ± 3

* * *

**CS/C(C)=C(C)/N=C\O**
CSC(C)/C(C)=N\C=O	-12 ± 3	117 ± 3
C=C(SC)/C(C)=N\CO	+54 ± 3	203 ± 3
CS[C@]1(C)C(C)=N[C@@H]1O	+40 ± 3	214 ± 3
CS/C(C)=C(\C)NC=O	-39 ± 3	255 ± 3
C.C=C(/N=C\O)C(C)=S	+71 ± 3	284 ± 9
C.CSC(C)=C=NC=O	+115 ± 3	298 ± 3

* * *

**O=C=C1CNC1.S=C1C=C(Br)N1**
O=C1[C@H]2C(=S)N[C@@]2(Br)C12CNC2	-205 ± 4	63 ± 4
O=C(C1=CNC1)C1(S)C=C(Br)N1	-130 ± 4	116 ± 4
O=C1[NH+]2C(=C[C-]2Br)SC12CNC2	-1 ± 4	144 ± 9

* * *

**SC12[BH2-][O+]1C2**
OCC1=[S+][BH2-]1	-72 ± 2	177 ± 1

* * *

**C=C=C1C(=C)CCC1(C)Cl**
C#CC1=C(C)CCC1(C)Cl	-18 ± 3	202 ± 3
C=C[C@]12C[C@@]1(Cl)CCC2=C	-3 ± 3	270 ± 9
C#CCCC(C)(Cl)C#CC	+141 ± 3	279 ± 3

* * *

**CCCN(C)NS**
CCC[NH+](C)N[S-]	+79 ± 2	115 ± 2

* * *

**CC1=CS[C@H]2C[C@@H]12**
C=C/C=C(/C)C=S	+25 ± 2	209 ± 9
C[C@@H]1[C@@H]2S[C@H]3[C@@H]2[C@@H]13	+140 ± 2	370 ± 9

* * *

**CC[C@](C)(NC)[C@@H](C)N**
CCC(C)([NH2+]C)[C-](C)N	+262 ± 3	287 ± 3
C=C(CC)C(C)N.CN	+74 ± 3	289 ± 3
C=C(NC)C(C)N.CC	+66 ± 3	461 ± 3

* * *

**FCC#CNS.O=CC(O)(O)S**
OC(C(=C=NS)CF)C(O)(O)S	-145 ± 4	69 ± 4
O=C(C([C]NS)CF)C(O)(O)S	-63 ± 4	167 ± 4